Lowest calculated barriers found (gas phase, electronic energies; products apart; from a machine-learned potential, ±2 kJ/mol)

reaction, barrier, reaction energy (kJ/mol)
CCC1=C(NC)C1 -> C=C([C]NC)CC | 149 | -5
CCC1=C(NC)C1 -> CC=C=C(C)NC | 251 | -76
CCC1=C(NC)C1 -> C=C(/C=N\C)CC | 299 | -121
CCC1=C(NC)C1 -> CCC(C)=C=NC | 311 | -108
CCC1=C(NC)C1 -> C.C=C1C/C1=N\C | 325 | 70